Calculated reaction path (gas phase, electronic energies; ±3 kJ/mol)

N#CCOC(=O)/C=C\N → NC1CC(=O)OC=C=N1

15
reactant, positions in Å
C 1.8 -0.6 -0.2
C 0.4 -0.4 -0.0
C -0.2 0.8 -0.6
O 0.4 1.7 -1.2
O -1.5 1.0 -0.4
C -2.3 -0.0 0.2
N 2.6 0.2 -0.9
C -2.2 -0.1 1.6
N -2.0 -0.2 2.8
H 2.2 -1.4 0.2
H -0.1 -1.1 0.6
H -3.4 0.3 -0.0
H -2.1 -1.0 -0.3
H 2.2 1.1 -1.3
H 3.6 -0.0 -1.0

15
transition state, 244 kJ/mol above the reactant
C 1.2 -0.7 0.2
C 0.1 -0.8 -0.8
C -0.3 0.6 -1.3
O 0.4 1.3 -2.1
O -1.5 1.0 -0.8
C -2.1 0.2 0.2
N 1.8 0.5 0.5
C -1.3 0.2 1.4
N -0.5 0.1 2.2
H 1.6 -1.6 0.6
H 0.3 -1.5 -1.6
H -3.1 0.2 0.1
H -0.9 -1.1 -0.3
H 1.4 1.3 0.1
H 2.4 0.5 1.3

15
product, 159 kJ/mol relative to the reactant
C 0.8 -0.5 0.6
C 0.1 -0.7 -0.8
C -0.5 0.7 -1.3
O 0.1 1.4 -2.1
O -1.7 1.1 -0.9
C -2.2 0.4 0.3
N 2.0 0.1 0.4
C -1.2 0.3 1.2
N -0.1 0.2 1.6
H 1.0 -1.5 1.0
H 0.8 -1.0 -1.5
H -3.2 0.1 0.3
H -0.7 -1.4 -0.7
H 1.9 1.0 -0.0
H 2.5 0.3 1.3

Bond lengths, start to saddle to product (Å; atoms in order): C6-H13 1.09, 1.81, 2.50; C1-N9 4.87, 2.74, 1.51; C2-H13 2.64, 1.15, 1.09


C=CCC(=C=CN)OC#CCl → C=CCC#CC(N)C(Cl)=C=O ([3,3] sigmatropic shift)

19
reactant, positions in Å
C 2.0 2.2 2.1
C 1.5 1.0 1.8
C 0.0 0.7 1.5
C -0.2 0.2 0.1
C -0.5 -1.0 -0.3
C -0.8 -2.2 -0.7
N -2.1 -2.7 -0.8
O 0.1 1.3 -0.8
C 0.0 1.0 -2.0
C -0.0 0.8 -3.2
Cl -0.1 0.5 -4.8
H 1.3 3.0 2.1
H 3.0 2.3 2.3
H 2.1 0.1 1.8
H -0.4 -0.1 2.2
H -0.5 1.6 1.7
H -0.0 -2.9 -0.8
H -2.2 -3.4 -1.5
H -2.8 -2.0 -0.9

19
transition state, 55 kJ/mol above the reactant
C 2.0 2.2 2.2
C 1.5 0.9 2.0
C 0.0 0.7 1.8
C -0.3 -0.1 0.6
C -0.5 -1.2 0.0
C -0.7 -1.9 -1.1
N -1.9 -2.2 -1.6
O 0.0 1.3 -0.7
C -0.0 0.8 -1.8
C -0.1 -0.1 -2.7
Cl -0.4 -0.6 -4.2
H 1.4 3.0 2.2
H 3.0 2.3 2.4
H 2.1 0.1 2.0
H -0.4 0.1 2.6
H -0.5 1.6 1.8
H 0.1 -2.4 -1.6
H -2.0 -2.6 -2.6
H -2.7 -1.7 -1.3

19
product, -157 kJ/mol relative to the reactant
C 1.9 1.8 2.6
C 1.5 0.6 2.4
C 0.0 0.3 2.1
C -0.2 -0.3 0.8
C -0.4 -0.8 -0.3
C -0.6 -1.3 -1.6
N -1.9 -2.0 -1.7
O 0.0 2.1 -2.0
C -0.2 1.0 -2.3
C -0.4 -0.2 -2.6
Cl -0.5 -0.6 -4.3
H 1.3 2.7 2.6
H 3.0 2.0 2.8
H 2.1 -0.3 2.3
H -0.4 -0.4 2.9
H -0.6 1.2 2.2
H 0.2 -2.1 -1.8
H -2.0 -2.3 -2.7
H -2.6 -1.4 -1.5

Bond lengths, start to saddle to product (Å; atoms in order): C4-O8 1.42, 1.86, 3.69; C6-C10 3.99, 2.48, 1.52